Lowest calculated barriers found (gas phase, no zero-point energy; relative to separate molecules; products apart, ions in contact; closed-shell steps only)

reaction, barrier, reaction energy (kcal/mol)
NC1=C(CO)C(O)(F)CN1 >> F.NC1=C(CO)C(=O)CN1  21 ± 1  -3 ± 1
NC1=C(CO)C(O)(F)CN1 >> NC1(F)NCC(O)=C1CO  32 ± 1  +3 ± 1
NC1=C(CO)C(O)(F)CN1 >> NC1=[NH+]C[C@]([O-])(F)[C@@H]1CO  52 ± 1  +14 ± 1
NC1=C(CO)C(O)(F)CN1 >> NC1=NCC(F)=C1CO.O  57 ± 1  +11 ± 1
NC1=C(CO)C(O)(F)CN1 >> [NH-]C1=C(CO)C(O)(F)C[NH2+]1  60 ± 1  +32 ± 1
NC1=C(CO)C(O)(F)CN1 >> [NH3+]C1=C(CO)C(O)(F)C[N-]1  67 ± 1  +44 ± 1
NC1=C(CO)C(O)(F)CN1 >> NC1=NC[C@](O)(F)[C@H]1CO  77 ± 1  -9 ± 1
C=C(C)OBC.C=NC(S)CS >> CBOC(C)CC/N=C(\S)CS  33 ± 1  -31 ± 1
C=C(C)OBC.C=NC(S)CS >> C=NC(S)CSC(C)(C)OBC  45 ± 1  -19 ± 1
C=C(C)OBC.C=NC(S)CS >> C=N[C@H](S)CSC[C@@H](C)OBC  67 ± 1  -19 ± 1
CO/C(CC(=O)O)=N/C[SiH3] >> C=C(NC[SiH3])OC.O=C=O  39 ± 1  +4 ± 1
CO/C(CC(=O)O)=N/C[SiH3] >> CO/C(CC=O)=N/C[SiH2]O  51 ± 1  -19 ± 1
CO/C(CC(=O)O)=N/C[SiH3] >> C=N/C(=C/C(=O)O)OC.[SiH4]  67 ± 1  +38 ± 1
CO/C(CC(=O)O)=N/C[SiH3] >> C=C(/N=C/[SiH3])OC.O=CO  70 ± 1  +35 ± 1
CO/C(CC(=O)O)=N/C[SiH3] >> CO/C(C)=N/C[SiH3].O=C=O  76 ± 1  -8 ± 1
CO/C(CC(=O)O)=N/C[SiH3] >> CO/C(C=C=O)=N/C[SiH3].O  76 ± 1  +32 ± 1
C=C=C(N)C(C)OC(=C)C >> C=C(CC(C)=O)/C(N)=C/C  30 ± 1  -34 ± 1
C=C=C(N)C(C)OC(=C)C >> C=C[C@]1(N)CC(=C)O[C@H]1C  52 ± 2  -27 ± 1
C/N=C(\C)OC(=O)O >> CNC(C)=O.O=C=O  3 ± 1  -21 ± 1
C/N=C(\C)OC(=O)O >> CC(=O)N(C)C(=O)O  27 ± 1  -19 ± 1
C/N=C(\C)OC(=O)O >> C/N=C(\C)O.O=C=O  44 ± 1  -8 ± 1
CC[C@]12C[C@H](C[C@H]1F)S2 >> C/C=C1/C[C@@H](S)C[C@H]1F  50 ± 2  -3 ± 1
C=C(C)C(=C)C(C)(F)NNC >> [CH2-]C1=C(C)C[NH+](NC)C1(C)F  65 ± 1  +49 ± 1
CNC(N)(F)CS >> CNC(=N)CS.F  28 ± 1  +8 ± 1
CNC(N)(F)CS >> C/N=C(\N)CS.F  29 ± 1  +8 ± 1
CNC(N)(F)CS >> C[NH2+]C(=N)CS.[F-]  54 ± 1  +40 ± 1
CNC(N)(F)CS >> C/N=C(/N)CS.F  55 ± 1  +12 ± 1
CNC(N)(F)CS >> CN/C(F)=C\S.N  69 ± 1  +23 ± 1
C=CN1NN1OC.N=C(N)CCO >> CON1NN1CCNC(=N)CCO  52 ± 1  -15 ± 1
C=CN1NN1OC.N=C(N)CCO >> CON1NN1C(C)NC(=N)CCO  65 ± 1  -23 ± 1
CO/C(C)=N/CCC#N >> C=C=NC(C)(N=C)OC  54 ± 1  +42 ± 1
CO/C(C)=N/CCC#N >> CO/C(C)=N/CC=C=N  94 ± 1  +28 ± 1
C=CC1CCCC1=C >> C#CCCC/C=C/C  64 ± 1  +27 ± 1
C=CC1CCCC1=C >> C=C[C@]12CCC[C@H]1C2  67 ± 1  +4 ± 1
C=CC1CCCC1=C >> C=C1CCC/C1=C\C  82 ± 1  -5 ± 1
C=CC1CCCC1=C >> C=CC1=C(C)CCC1  101 ± 2  -9 ± 1
C=CC1CCCC1=C >> C1=C2CCCC2CC1  105 ± 1  -14 ± 1
CCOC(C#N)CC >> CC=O.CCC=C=N  63 ± 1  +30 ± 1
CCOC(C#N)CC >> C=C.CCC(O)C#N  70 ± 1  +20 ± 1
CCOC(C#N)CC >> CC.CCC(=O)C#N  88 ± 1  +6 ± 1
CCOC(C#N)CC >> CCOC(=C=N)CC  95 ± 1  +29 ± 1